Calculated reactions, lowest barriers found (electronic energies, gas phase)

reaction, barrier, reaction energy (kcal/mol)
CN/C=C/C1PS1>>CN/C=C/C=[PH]=S  26.2 ± 2.1  3.0 ± 0.5
CN/C=C/C1PS1>>C/N=C/C=C\PS  34.2 ± 0.5  3.1 ± 0.5
CN/C=C/C1PS1>>C/N=C/C=C/SP  56.6 ± 0.5  5.0 ± 0.5